Substituent effects on [R]CCl with hydrogen cyanide (addition), computed (gas phase, no zero-point energy; relative to separate molecules; closed-shell steps only; lowest routes found; from a machine-learned potential)

R = methylsulfonyl: C#N.CS(=O)(=O)CCl → CS(=O)(=O)C(Cl)C=N

| R | barrier (kJ/mol) | reaction energy (kJ/mol) |
|---|---|---|
| ethyl | 387 ± 2 | -38 ± 2 |
| methyl | 391 ± 2 | -37 ± 1 |
| H | 333 ± 8 | -33 ± 1 |
| bromo | 378 ± 2 | -37 ± 1 |
| chloro | 384 ± 2 | -36 ± 1 |
| methylsulfonyl | 370 ± 2 | -31 ± 2 |
| dimethylamino | 412 ± 2 | -29 ± 2 |
| methoxy | 391 ± 2 | -39 ± 2 |